Isomers by computed energy, kcal/mol (gas phase, no zero-point energy; best shapes found; from a machine-learned potential)

CCC(=N)C(F)CB(C)S  0.0
CC/C(N)=C(\F)CB(C)S  3.0 ± 0.7
CB(S)CC/C(N)=C(/C)F  3.1 ± 0.7

CC(C)C1(C(=O)Br)CC1  0.0
CC(C)C1=C(Br)OCC1  6.6 ± 0.6
CC(C)C1C[CH-][O+]=C1Br  52.8 ± 2.1
CC(C)C1=C(Br)[OH+]C[CH-]1  75.4 ± 0.6

C[C@]1(Br)NCC[C@@]1(C)Cl  0.0
CC1(C)NCCC1(Cl)Br  7.3 ± 0.6
CC(C)=NCCC(Cl)Br  16.2 ± 0.6
C=NC(C)(C)C(C)(Cl)Br  21.6 ± 0.6

C=C(N)C(=O)C(N)Br  0.0
CC(N)(Br)C(=O)C=N  2.4 ± 0.6
C=C(N)/C(O)=C(\N)Br  14.7 ± 0.6
N=C1C[C@@]1(O)[C@H](N)Br  33.8 ± 0.6

CC(Br)(/C=C(/N)O)CC=O  0.0
C[C@]1(Br)C[C@@H](ONC=O)C1  40.2 ± 0.7
C[C@@]1(Br)C[C@@H]2ON[C@H](O)[C@@H]21  42.6 ± 0.7
C[C@@]1(Br)C[C@H](ON)[C@@H]1C=O  49.1 ± 0.7
C[C@@]1(Br)C=C[C@@H]1[C@@H](O)NO  56.2 ± 0.7

CN(C)/N=C/N  0.0
CN(C)NC=N  2.8 ± 0.4
C[NH+](C)/N=[C-]/N  38.7 ± 0.4
CN(C)/N=[C-]/[NH3+]  51.1 ± 0.4

CN1C=N/C(=C\O)C1(C)F  0.0
CN1C=NC(C)(F)/C1=C/O  7.7 ± 0.7
CN1C=[NH+]/C(=C\[O-])C1(C)F  14.3 ± 0.8

O=CP1CC(Br)C(=O)O1  0.0
O=C1O[C@@H]2OP2[C@@H]1CBr  10.5 ± 0.6
O=C1O[C@@H]2OP2C[C@@H]1Br  18.5 ± 0.6
O=C1O[C@H](O)P=C[C@@H]1Br  23.8 ± 0.6
OC1=C(Br)CP2OC2O1  31.1 ± 0.6
O=C1OC=[O+][P-]CC1Br  52.1 ± 2.1

N#CC(=O)C(O)P  0.0
N#C[C@@H]1OP[C@@H]1O  1.6 ± 0.5
N#C/C(O)=C(\O)P  3.0 ± 0.5
N#C[C@@]1(O)P[C@@H]1O  8.7 ± 0.5
N=C1PC(O)C1=O  9.0 ± 0.5
[O-]C1=C=[NH+]PC1O  26.0 ± 0.5

CC1=[O+]CCCCO1  0.0
C=CCC/[O+]=C(/C)O  10.2 ± 0.3
CC(=[OH+])C1CCOC1  14.7 ± 0.4